Computed reactant, transition state and product (gas phase, electronic energies; from a machine-learned potential, ±0.7 kcal/mol)

CC1=C(O)C(=O)CCCS1 → C=CCC(=O)C(O)C(C)=S

Start (Å)
C 2.14 0.94 1.66
C 0.95 0.46 0.87
C 0.55 1.11 -0.24
O 1.30 2.13 -0.73
C -0.69 0.88 -1.03
O -0.82 1.54 -2.05
C -1.79 -0.01 -0.52
C -1.51 -1.50 -0.65
C -0.15 -1.89 -0.07
S 0.27 -1.04 1.47
H 2.36 1.97 1.42
H 3.01 0.33 1.43
H 1.94 0.84 2.73
H 0.82 2.42 -1.52
H -2.69 0.26 -1.06
H -1.93 0.22 0.54
H -2.30 -2.04 -0.13
H -1.54 -1.80 -1.70
H 0.65 -1.67 -0.77
H -0.11 -2.96 0.16

Saddle point (Å), 63.6 kcal/mol above the start
C 2.50 0.77 0.80
C 1.01 0.58 0.81
C 0.29 0.90 -0.37
O 0.96 1.64 -1.32
C -1.23 1.08 -0.45
O -1.70 2.15 -0.74
C -1.98 -0.25 -0.43
C -0.95 -1.33 -0.58
C -0.60 -2.07 0.56
S 0.21 -0.31 1.97
H 2.74 1.81 0.62
H 2.95 0.19 -0.01
H 2.92 0.44 1.74
H 0.33 2.28 -1.67
H -2.71 -0.22 -1.24
H -2.53 -0.34 0.51
H -0.74 -1.75 -1.56
H 0.14 -0.39 -0.72
H 0.15 -2.84 0.49
H -1.30 -2.16 1.38

Product (Å), 27.1 kcal/mol from the start
C 2.34 0.48 1.02
C 0.87 0.75 0.97
C 0.37 1.04 -0.45
O 0.82 2.31 -0.81
C -1.15 0.96 -0.59
O -1.75 1.98 -0.86
C -1.84 -0.37 -0.41
C -1.04 -1.55 -0.85
C -0.56 -2.48 -0.02
S -0.08 0.83 2.28
H 2.87 1.25 0.46
H 2.54 -0.48 0.54
H 2.70 0.46 2.05
H 0.02 2.86 -0.87
H -2.79 -0.30 -0.94
H -2.07 -0.45 0.66
H -0.84 -1.64 -1.91
H 0.81 0.29 -1.12
H 0.00 -3.32 -0.38
H -0.74 -2.42 1.05

Changing bonds at start, saddle and product (Å; atoms numbered as listed): C8–H18 1.09, 1.44, 2.63; C9–S10 1.81, 2.39, 4.06; C3–H18 3.86, 1.34, 1.10


CC(C)C(=N)C#CCS → CC(C)C(N)=C=C1CS1

Start (Å)
C -2.21 0.96 -1.74
C -0.86 0.61 -1.14
C -0.20 -0.54 -1.90
C -0.96 0.25 0.32
N -2.09 0.07 0.88
C 0.29 0.12 1.03
C 1.35 0.01 1.60
C 2.61 -0.17 2.32
S 3.33 -1.82 2.09
H -2.89 0.11 -1.68
H -2.09 1.25 -2.78
H -2.68 1.78 -1.19
H -0.20 1.48 -1.21
H -0.05 -0.27 -2.95
H -0.84 -1.43 -1.87
H 0.77 -0.80 -1.48
H -1.96 -0.17 1.86
H 3.36 0.52 1.94
H 2.47 0.03 3.38
H 2.29 -2.49 2.60

Saddle point (Å), 51.7 kcal/mol above the start
C -1.73 1.09 -1.58
C -0.45 0.33 -1.20
C -0.35 -1.00 -1.94
C -0.44 0.15 0.28
N -0.80 -1.04 0.83
C 0.19 1.06 1.12
C 1.16 0.86 1.88
C 2.18 0.22 2.65
S 2.00 -1.46 1.89
H -2.60 0.50 -1.32
H -1.73 1.27 -2.65
H -1.78 2.05 -1.07
H 0.41 0.96 -1.45
H -0.32 -0.81 -3.01
H -1.21 -1.62 -1.72
H 0.55 -1.55 -1.66
H -1.03 -0.88 1.81
H 3.18 0.61 2.47
H 1.96 0.22 3.72
H 0.25 -1.46 1.04

Product (Å), 8.3 kcal/mol from the start
C -1.44 1.06 -1.36
C -0.36 0.00 -1.12
C -0.57 -1.21 -2.03
C -0.30 -0.40 0.33
N -1.45 -1.01 0.85
C 0.74 -0.10 1.08
C 1.77 0.22 1.80
C 2.40 1.18 2.69
S 3.36 -0.35 2.32
H -2.43 0.65 -1.14
H -1.43 1.38 -2.40
H -1.28 1.93 -0.72
H 0.61 0.44 -1.36
H -0.51 -0.90 -3.08
H -1.55 -1.65 -1.89
H 0.19 -1.97 -1.85
H -1.31 -1.42 1.76
H 2.80 2.09 2.27
H 2.04 1.25 3.71
H -1.86 -1.68 0.22

Bond lengths, start to saddle to product (Å; atoms in order): S9–H20 1.34, 1.94, 5.79; N5–H20 5.36, 1.16, 1.01; C7–S9 2.74, 2.46, 1.77